Calculated barriers (gas phase, electronic energies; relative to separate molecules; from a machine-learned potential)

# BN(C)/C(C)=C\C
- [BH3-]/[N+](C)=C(/C)C=C: Ea = 46 ± 1 kcal/mol
# C[C@@]1(Br)P[C@@H]1N.ON=C=S
- C[C@@]1(Br)P[C@@H]1[NH2+]/C([S-])=N/O: Ea = 5 ± 1 kcal/mol
- C[C@@]1(Br)P[C@@H]1[NH2+]S/[C-]=N/O: Ea = 46 ± 1 kcal/mol
# BC1=NCC(=C)C1C
- [BH2-]=C1[NH+]=CC(=C)C1C: Ea = 54 ± 1 kcal/mol
- BC1=N[C@@H]2C[C@@H]2[C@H]1C: Ea = 61 ± 2 kcal/mol
- BC1=CC(=C)C=N1.C: Ea = 77 ± 1 kcal/mol
- BC(N=C)C(C)=C=C: Ea = 87 ± 1 kcal/mol
- B[C@@]12N=C[C@]1(C)[C@@H]2C: Ea = 98 ± 1 kcal/mol
- B[C@@]12N=C[C@@]1(C)[C@@H]2C: Ea = 99 ± 1 kcal/mol
- BC1=C(C)C2(C)CN12: Ea = 102 ± 1 kcal/mol
# OC1=CCC(=C=S)O1
- O=C(O)C1CC1=C=S: Ea = 43 ± 2 kcal/mol
- O=C=CCC(O)=C=S: Ea = 56 ± 1 kcal/mol
- O=C1CCC(=C=S)O1: Ea = 57 ± 1 kcal/mol
- Oc1ccc(C=S)o1: Ea = 62 ± 1 kcal/mol
- O=C1O[C@@]2(C=S)C[C@@H]12: Ea = 80 ± 1 kcal/mol
# BC/C=C\F.N=C=C(N)N
- BCCC(F)C(N)(N)C#N: Ea = 17 ± 1 kcal/mol
# N/C=C(\C=O)C(F)Br
- N=C/C(=C\O)C(F)Br: Ea = 8 ± 1 kcal/mol
- NC(Br)/C(C=O)=C\F: Ea = 38 ± 1 kcal/mol
- Br.N=C/C(C=O)=C\F: Ea = 41 ± 1 kcal/mol
- N=C[C@@H](C=O)[C@H](F)Br: Ea = 64 ± 1 kcal/mol
- N=CC(=C=O)C(F)Br.[H][H]: Ea = 65 ± 1 kcal/mol
- N=C[C@@H](C=O)[C@@H](F)Br: Ea = 67 ± 1 kcal/mol